Calculated start, saddle point and product (gas phase, no zero-point energy; ±0.03 eV)

CC1=NC(=S)SC([SiH3])C1 → C=C(C)N=C=S.[SiH3]C=S (retro-[4+2] cycloaddition)

Reactant (Å):
C 2.160 1.212 0.926
C 1.017 0.930 0.011
N 1.139 1.192 -1.238
C 0.102 0.927 -2.122
S -0.252 1.919 -3.366
S -0.802 -0.568 -1.948
C -0.477 -1.000 -0.217
Si -1.982 -1.931 0.433
C -0.221 0.289 0.573
H 1.858 1.936 1.684
H 2.448 0.301 1.453
H 3.006 1.601 0.367
H 0.405 -1.645 -0.166
H -3.097 -0.976 0.559
H -2.337 -3.020 -0.494
H -1.644 -2.484 1.760
H -1.080 0.956 0.462
H -0.086 0.075 1.634

Transition state (Å), 1.94 eV above it:
C 2.153 0.860 0.833
C 0.800 1.058 0.236
N 0.755 1.706 -0.940
C -0.039 1.945 -1.841
S -0.885 2.636 -2.962
S -0.504 -0.773 -2.091
C -0.270 -1.184 -0.474
Si -1.741 -2.022 0.333
C -0.347 0.454 0.722
H 2.542 1.808 1.204
H 2.109 0.156 1.660
H 2.846 0.492 0.077
H 0.723 -1.537 -0.188
H -2.916 -1.149 0.176
H -1.976 -3.329 -0.303
H -1.476 -2.242 1.775
H -1.308 0.811 0.379
H -0.310 0.024 1.715

Product (Å), at 1.35 eV:
C 1.986 0.933 1.094
C 0.599 1.183 0.600
N 0.545 1.810 -0.642
C -0.141 2.195 -1.540
S -0.943 2.732 -2.781
S -0.270 -1.035 -2.643
C -0.044 -1.684 -1.175
Si -1.493 -2.264 -0.132
C -0.521 0.856 1.252
H 2.533 1.871 1.175
H 1.961 0.449 2.067
H 2.528 0.300 0.390
H 0.976 -1.801 -0.808
H -2.607 -1.317 -0.292
H -1.897 -3.604 -0.601
H -1.095 -2.358 1.288
H -1.497 1.069 0.840
H -0.459 0.377 2.218

Changing bonds at start, saddle and product (Å; atoms numbered as listed): C4–S6 1.76, 2.77, 3.41; C7–C9 1.53, 2.03, 3.55